Easiest reactions found, calculated (electronic energies, gas phase; relative to separate molecules; ±0.7 kcal/mol)

reaction, reaction energy, barrier (kcal/mol)
CC1(CF)CCP1 >> C=C(C)CCPF  -18.8  54.0
CC1(CF)CCP1 >> CC1(F)CCPC1  -21.9  56.5
BrCCC1CC1.O=C=CS >> O[C@@H](C=S)[C@H](Br)CC1CC1  -18.6  50.1
BrCCC1CC1.O=C=CS >> CC(CCBr)CSC=C=O  -30.1  64.6
C[BH2-][NH+]=C=NCCc1ccccc1 >> C=N/C(=[NH+]\[BH2-]C)C1C=CC=CC1=C  +23.8  50.4